Easiest reactions found, calculated (gas phase, electronic energies; products in contact; from a machine-learned potential, ±0.016 eV)

{
 "reactant": "C=CC(C)([OH2+])C(C)(C)O",
 "reactions_ev": [
  {
   "product": "C=CC(C)(O)C(C)(C)[OH2+]",
   "reaction_energy": -0.06,
   "barrier": 0.13,
   "type": "[1,4] hydrogen shift"
  },
  {
   "product": "C.C=CC(=[OH+])C(C)(C)O",
   "reaction_energy": 0.01,
   "barrier": 2.44,
   "type": "loss of methane"
  },
  {
   "product": "C/C=C(/C)[OH2+].C=C(C)O",
   "reaction_energy": 0.53,
   "barrier": 2.54
  }
 ]
}